Ring opening: 10 computed examples (electronic energies, gas phase; from a machine-learned potential)

(reaction energy, barrier; kJ/mol)
- C[C@@]12C[C@@H]1C(=S)N2 → CC1=[NH+]C([S-])=CC1: -55 ± 2, 80 ± 2
- NCC1=C(F)N(O)C1 → C=C(CN)/C(F)=N/O: -110 ± 2, 86 ± 2
- O=CNC1C=CC1 → C=C/C=C/NC=O: -60 ± 2, 113 ± 2
- CN1CSN1C → C=[N+](C)N(C)[S-]: 34 ± 2, 125 ± 2
- C/C=C(\C)N1CC=C1NC → C=C/C(=N/C(C)=C/C)NC: -82 ± 3, 128 ± 3
- NC1C=C(C=O)N(C=S)O1 → N/C=C\C(C=O)=[N+](/[O-])C=S: 43 ± 3, 128 ± 3
- C/C=C(\C)N1CC=C1NC → C=C/C(=N\C(C)=C\C)NC: -97 ± 3, 140 ± 3
- CC1=C(F)CC1N → C=C(F)/C(C)=C\N: -52 ± 2, 160 ± 2
- N#C/N=C1\O[C@@]23C=N[C@@]12S3 → N#C/N=C(\[O-])C12N=CC1=[S+]2: 129 ± 9, 175 ± 9
- CCC(C)(Cl)N1CS1 → [CH2-]/[S+]=N\C(C)(Cl)CC: 50 ± 2, 205 ± 2